Calculated relative energies of isomers, kcal/mol (gas phase, electronic energies; best shapes found; from a machine-learned potential)

isomer,energy
FC1CC(=S)CN1,0.0
FC1(S)CC=NC1,2.6 ± 0.5
CN1C(=S)CC1F,6.1 ± 0.5
C=C(S)C/N=C/F,17.2 ± 0.5
FC1CC(CS)=N1,20.9 ± 0.5
FCC1(S)CC=N1,26.8 ± 0.5
CC(F)N1CC1=S,31.1 ± 0.5
F[C@@H]1C[C@]2(S)CN12,36.7 ± 0.5
[CH2-][N+]1=C(S)CC1F,53.7 ± 0.5

---

isomer,energy
C=CC(C#CC)CC=O,0.0
C=CO/C=C\C=C=CC,12.2 ± 0.4
C=COC/C=C/C#CC,12.9 ± 0.4
C=C=C=CCCOC=C,24.9 ± 0.4

---

isomer,energy
C1C[C@H]2O[C@@H]1CS2,0.0
C1O[C@@H]2C[C@H]1CS2,2.5 ± 0.5
OCC1C=CSC1,7.5 ± 0.5
CC1(CC=O)CS1,10.8 ± 0.5
SCC1C=COC1,15.8 ± 0.5
S=CCC1COC1,38.5 ± 0.5
O=CC1C[CH-][SH+]C1,59.6 ± 0.5
[S-]CC1CC=[O+]C1,65.3 ± 2.1

---

isomer,energy
CC(N)P1NCNN1CCl,0.0
C=NN(CCl)P(N)C(C)N,6.1 ± 0.7
CC(N)[PH]1(N)C=NN1CCl,28.2 ± 0.7

---

isomer,energy
O=C(O)CC1=CC(Br)CCO1,0.0
O=CCC(Br)/C=C/CC(=O)O,10.7 ± 0.8
C=COC(/C=C/Br)CC(=O)O,28.7 ± 0.8

---

isomer,energy
Cc1scnc1Br,0.0
C=C1SCN=C1Br,16.1 ± 0.5
Br[C@@]12C[C@@H]1SC=N2,25.9 ± 0.5
C=N/C(Br)=C1/CS1,51.1 ± 0.5
C=NC1(Br)SC1=C,51.3 ± 0.5
BrCC1=C=NCS1,77.2 ± 2.1

---

isomer,energy
CN(C)C(/C=C/C#N)CC=O,0.0
C=COC(C#N)/C=C/N(C)C,16.6 ± 0.8
C=COC(=C=N)/C=C/N(C)C,41.0 ± 0.8

---

isomer,energy
CCC(=O)OC(C)CN,0.0
CC(=O)COC(C)CN,22.8 ± 0.6
C[C@@H]1O[C@H]1O[C@@H](C)CN,41.4 ± 0.6

---

isomer,energy
CSC(=O)C(=N)Cl,0.0
CSC(=N)C(=O)Cl,0.7 ± 0.5
COC(=S)C(=N)Cl,15.0 ± 0.5

---

isomer,energy
C=CC1=NCCC(F)C1=S,0.0
C#CC1=C(S)C(F)CCN1,13.3 ± 0.7
C=CC1=[NH+]CCC(F)=C1[S-],14.1 ± 2.1
C=C=C1NCCC(F)C1=S,18.5 ± 0.7
C=C=C1N2CC[C@@H](F)[C@@]12S,44.1 ± 0.7